Calculated reactions (electronic energies, gas phase; relative to separate molecules; from a machine-learned potential)

CCC1(C(=S)CF)C=C1C

| product | barrier (kcal/mol) |
|---|---|
| C=C=C/C(CC)=C(\S)CF | 27.4 ± 0.7 |
| C=C=C/C(CC)=C(/S)CF | 34.1 ± 0.8 |
| CCC1(/C(S)=C\F)C=C1C | 54.8 ± 0.7 |
| C=C=CC(CC)C(=S)CF | 59.2 ± 2.1 |

C=CO/N=C\O.CC1=C(Cl)NO1

| product | barrier (kcal/mol) |
|---|---|
| CC1(CCO/N=C\O)ON=C1Cl | 25.5 ± 0.8 |
| C=CON(C=O)[C@]1(C)ON[C@H]1Cl | 32.8 ± 0.9 |
| C=C1ON[C@]1(Cl)[C@@H](C)O/N=C\O | 34.8 ± 0.8 |
| C=CON[C@H](O)[C@@]1(Cl)NOC1=C | 39.9 ± 0.8 |